Isomers by computed energy, kcal/mol (gas phase, electronic energies; best shapes found; from a machine-learned potential, ±0.5 kcal/mol)

C=C(Cl)C(=C)SN < NSC1=C(Cl)CC1 < N=[S+][C-]1CCC1Cl
0.0, 4.6, 24.1